Isomers by computed energy, kJ/mol (electronic energies, gas phase; best shapes found; machine-learned potential)

[BH3-][N+]1=CC=C(C)C1 < BN(C)CC#CC < [BH3-][N+](=C)CC#CC
0, 49 ± 2, 170 ± 2

CSCC1CS1 < CSC/C=C/S < CS/C=C/CS < CS[C@@H]1C[C@H]1S
0, 10 ± 2, 13 ± 2, 39 ± 2

CCOCC(C)CSC#CBr < CCO[C@@H]1[C@H](Br)[C]SC[C@H]1C < CCOCC(C)/C=[S+]\[C-]=C\Br
0, 6 ± 3, 103 ± 3

C/C(=C1/CSN1)C(Cl)CN < C[C@@]1([C@@H](Cl)CN)[C@H]2CSN21 < C/C(=C1/CSN1)[C-](Cl)C[NH3+]
0, 49 ± 3, 255 ± 3

CCSC1=NCON1 < C=NC(N=O)SCC < C=NC([S-])[N+](=O)CC
0, 120 ± 2, 163 ± 2

CO[C@@]1(C)CO[C@H](CO)N1 < CO[C@@H]1CO[C@@](C)(OC)N1 < CO/C(C)=N\C(CO)OC < C=C(NC(CO)OC)OC
0, 3 ± 3, 44 ± 3, 65 ± 3

SC/C=C/c1ccco1 < C1=CO/C(=C/C2CS2)C1 < C=C=CC(=O)/C=C/CS < O=CC=C=C/C=C/CS < [S-]CC/C=C1\C=CC=[O+]1 < O/C=C\C=C=C=CCS
0, 67 ± 3, 117 ± 3, 135 ± 3, 181 ± 9, 182 ± 3

C=N[C@@]1(C=O)S[C@H]1C < C/N=C(/C=O)CC=S < C=CS/C(C=O)=N\C < C=CS/C(=C\O)N=C < CN=C=COCC=S
0, 14 ± 2, 22 ± 2, 39 ± 2, 166 ± 2

C[C@@H]1SSCC[C@@H]2S[C@@H]12 < C[C@H](SS)[C@H]1C=CCS1 < C/C=C\C(=S)C(C)SS < C=C[C@@H]1S[C@H]1[C@H](C)SS < C=CC(S)/C=C(/C)SS
0, 21 ± 3, 75 ± 3, 76 ± 3, 101 ± 3

CN1CC(=O)NC1CO < CN1C=C(O)NC1CO < CN(C=C=O)C(N)CO
0, 125 ± 3, 169 ± 3